Computed reactions, easiest found (gas phase, no zero-point energy; relative to separate molecules; products apart, ions in contact; closed-shell steps only)

**CCC(F)OC=O**

| product | barrier (kcal/mol) | reaction energy (kcal/mol) | kind |
|---|---|---|---|
| CCC=O.O=CF | 54.3 ± 0.5 | 16.9 ± 0.5 |  |
| C/C=C\F.O=CO | 55.8 ± 0.5 | 20.9 ± 0.5 | loss of formic acid |
| C/C=C/F.O=CO | 56.2 ± 0.5 | 21.6 ± 0.5 | loss of formic acid |
| C/C=C\OC=O.F | 64.0 ± 0.5 | 18.5 ± 0.5 | loss of hydrogen fluoride |
| C/C=C/OC=O.F | 64.3 ± 0.5 | 18.9 ± 0.5 | loss of hydrogen fluoride |
| CCC(O)F.[C-]#[O+] | 65.7 ± 0.5 | 7.8 ± 0.5 | loss of carbon monoxide |
| CCCF.O=C=O | 82.9 ± 0.5 | -12.6 ± 0.5 | loss of carbon dioxide |

* * *

**BrC1=C2SC12.[C-]#[N+]COC=N**

| product | barrier (kcal/mol) | reaction energy (kcal/mol) | kind |
|---|---|---|---|
| [C-]#[N+]CO/C=N/C1SC=C1Br | 10.6 ± 0.8 | -75.7 ± 0.8 |  |
| [CH]N(COC=N)C12SC1=C2Br | 30.9 ± 0.8 | 16.7 ± 0.8 | addition |

* * *

**C=C1NCN/C(=C/N)O1**

| product | barrier (kcal/mol) | reaction energy (kcal/mol) | kind |
|---|---|---|---|
| C[C@]12NCN[C@@]1(C=N)O2 | 40.9 ± 0.6 | -2.4 ± 0.6 |  |
| C=N/C(=C/N)OC(C)=N | 53.8 ± 0.6 | -6.6 ± 0.7 |  |
| C=C=NCNC(=O)CN | 56.1 ± 0.7 | -10.9 ± 0.6 |  |
| C=NC(=C)OC(=N)CN | 58.5 ± 0.6 | 2.2 ± 0.6 |  |
| C=C1NCN=C(CN)O1 | 59.4 ± 0.6 | -13.5 ± 0.6 | [1,3] hydrogen shift |
| N[C@H]1C[C@]23NCN[C@]12O3 | 84.4 ± 2.1 | 29.3 ± 0.6 |  |

* * *

**C#CC1(O)CC1.O=CC(F)(F)Cl**

| product | barrier (kcal/mol) | reaction energy (kcal/mol) | kind |
|---|---|---|---|
| C#CC1(OC(O)C(F)(F)Cl)CC1 | 29.7 ± 0.8 | -18.2 ± 0.8 | addition |
| O=C(/C=C/C1(O)CC1)C(F)(F)Cl | 47.4 ± 0.8 | -49.0 ± 0.8 | addition |
| C=C(C(=O)C(F)(F)Cl)C1(O)CC1 | 54.2 ± 0.8 | -45.8 ± 0.8 | addition |
| O=CC(C1=C(O)CC1)C(F)(F)Cl | 61.3 ± 2.2 | -55.5 ± 0.8 |  |
| OC1(/C(Cl)=C/OC=C(F)F)CC1 | 62.7 ± 2.2 | -16.9 ± 0.8 |  |

* * *

**FC1COCSO1**

| product | barrier (kcal/mol) | reaction energy (kcal/mol) | kind |
|---|---|---|---|
| [O-]C(F)COC=[SH+] | 55.8 ± 0.5 | 37.7 ± 0.5 |  |
| C1=COSCO1.F | 62.0 ± 0.5 | 15.1 ± 0.5 | loss of hydrogen fluoride |
| OC(F)COC=S | 68.2 ± 2.1 | -16.8 ± 0.5 |  |
| OSCO/C=C/F | 80.2 ± 0.6 | 18.0 ± 0.5 |  |
| FCC1OCSO1 | 81.8 ± 0.5 | 4.3 ± 0.5 |  |
| OSCO/C=C\F | 82.7 ± 0.5 | 17.5 ± 0.5 |  |

* * *

**C[C@H]1O[C@@](C)(Br)[C@@H](C)C1=O**

| product | barrier (kcal/mol) | reaction energy (kcal/mol) | kind |
|---|---|---|---|
| Br.C=C1O[C@H](C)C(=O)[C@@H]1C | 30.8 ± 0.7 | 23.3 ± 0.7 | loss of hydrogen bromide |
| CC(=O)[C@@H](C)C(=O)[C@@H](C)Br | 58.6 ± 0.7 | 2.3 ± 0.7 |  |
| CC1=C(C)C(=O)C(C)[OH+]1.[Br-] | 75.5 ± 0.7 | 57.2 ± 0.7 | loss of bromide |
| C=CC(=O)[C@H](C)[C@@](C)(O)Br | 75.8 ± 0.7 | 14.2 ± 0.7 |  |
| CC1=C(O)[C@@H](C)O[C@@]1(C)Br | 76.0 ± 0.7 | 6.7 ± 0.7 |  |
| CC1=C(O)[C@H](C)[C@](C)(Br)O1 | 78.1 ± 0.7 | 12.9 ± 0.7 |  |

* * *

**NOC(=O)C1OC(Br)(Br)C1=O**

| product | barrier (kcal/mol) | reaction energy (kcal/mol) | kind |
|---|---|---|---|
| NOC(=O)[C@H]1O[C@@]1(Br)C(=O)Br | 52.8 ± 0.8 | -2.5 ± 0.8 |  |
| O=C1NOC(=O)C1OC(Br)Br | 54.8 ± 0.8 | -18.6 ± 0.8 |  |
| NOC(=O)C1=C(O)C(Br)(Br)O1 | 82.1 ± 0.8 | 14.7 ± 0.8 |  |

* * *

**CCN(C)CCC(N)O**

| product | barrier (kcal/mol) | reaction energy (kcal/mol) | kind |
|---|---|---|---|
| CCN(C)CCC=O.N | 41.0 ± 0.6 | 10.1 ± 0.6 | loss of ammonia |
| CCN(C)CCC=N.O | 53.7 ± 0.6 | 13.4 ± 0.6 | loss of water |
| CCN(C)C/C=C/N.O | 58.2 ± 0.6 | 14.3 ± 0.6 | loss of water |
| C=C.CNCCC(N)O | 68.3 ± 0.6 | 22.0 ± 0.6 | loss of ethylene |
| CCN(C)CC.N=CO | 99.0 ± 0.6 | 10.8 ± 0.6 |  |